Computed barriers for different R in [R]CC(=O)SC with phosphine (addition) (gas phase, electronic energies; relative to separate molecules; lowest routes found; machine-learned potential, ±0.6 kcal/mol)

R = isopropyl: CSC(=O)CC(C)C.P → CSC(O)(P)CC(C)C

barrier, kcal/mol
CSC(=O)COC(C)=O.P → CSC(O)(P)COC(C)=O: 47.7
CSC(=O)CCF.P → CSC(O)(P)CCF: 50.9
CSC(=O)Cc1ccncc1.P → CSC(O)(P)Cc1ccncc1: 51.7
COCC(=O)SC.P → COCC(O)(P)SC: 52.0
CSC(C)=O.P → CSC(C)(O)P: 52.0
CCCC(=O)SC.P → CCCC(O)(P)SC: 52.3
CSC(=O)CS(C)(=O)=O.P → CSC(O)(P)CS(C)(=O)=O: 52.6
CSC(=O)COC(F)(F)F.P → CSC(O)(P)COC(F)(F)F: 52.7
CSC(=O)C[SiH3].P → CSC(O)(P)C[SiH3]: 52.8
C=CCCC(=O)SC.P → C=CCCC(O)(P)SC: 52.8
CSC(=O)CC(C)C.P → CSC(O)(P)CC(C)C: 52.9
CSC(=O)CC1CO1.P → CS[C@](O)(P)C[C@H]1CO1: 53.0
CSC(=O)CCC(C)=O.P → CSC(O)(P)CCC(C)=O: 53.5
CSC(=O)CC1CCC1.P → CSC(O)(P)CC1CCC1: 53.6
CSC(=O)CC(F)(F)F.P → CSC(O)(P)CC(F)(F)F: 54.1
CSC(=O)CCCO.P → CSC(O)(P)CCCO: 54.8